Computed reactions, easiest found (gas phase, no zero-point energy; products in contact; machine-learned potential, ±0.8 kcal/mol)

Start: C[C+](CCF)Cc1ccccc1

| product | reaction energy (kcal/mol) | barrier (kcal/mol) |
|---|---|---|
| CC(C[CH+]F)Cc1ccccc1 | 19.9 | 25.3 |
| CC([CH+]CF)Cc1ccccc1 | 17.2 | 29.3 |
| C=C1C=CC=CC1[C+](C)CCF | 30.5 | 31.2 |
| C=C.C[C+](F)Cc1ccccc1 | 26.7 | 32.8 |
| C[C+](CF)CCc1ccccc1 | 7.5 | 36.0 |